Easiest reactions found, calculated (gas phase, electronic energies; products apart; closed-shell steps only)

Start: CC[C@@H](Cl)[C@@H]1CS1
1. CCC(Cl)/C=C/S; Ea = 59.5 ± 2.1 kcal/mol   ΔE +4.3 ± 0.5 kcal/mol
2. C=C(S)C(Cl)CC; Ea = 62.3 ± 2.1 kcal/mol   ΔE +4.4 ± 0.5 kcal/mol
3. CC/C(Cl)=C/CS; Ea = 64.9 ± 0.5 kcal/mol   ΔE +3.3 ± 0.5 kcal/mol
4. CC/C=C1/CS1.Cl; Ea = 67.7 ± 0.5 kcal/mol   ΔE +27.4 ± 0.5 kcal/mol  (loss of hydrogen chloride)
5. CC[C@@H]1CS[C@@H]1Cl; Ea = 74.0 ± 0.5 kcal/mol   ΔE +3.3 ± 0.5 kcal/mol
6. C[C@@H](CCl)[C@@H]1CS1; Ea = 81.2 ± 0.5 kcal/mol   ΔE +1.6 ± 0.5 kcal/mol


Start: CCC/C(=N\OC)C(=O)CN
1. CCC[C]N(OC)C(=O)CN; Ea = 64.1 ± 0.8 kcal/mol   ΔE +43.0 ± 0.8 kcal/mol  ([1,2] shift of a group)


Start: CCCC(=C=CN=O)NC
1. CCC/C(NC)=C1/C=NO1; Ea = 32.5 ± 0.7 kcal/mol   ΔE -16.0 ± 0.7 kcal/mol  (ring closure (ring of 4))
2. C=N.CCCC#CCN=O; Ea = 54.6 ± 0.8 kcal/mol   ΔE +24.6 ± 0.7 kcal/mol
3. CCCC(=C=C=NO)NC; Ea = 62.2 ± 0.8 kcal/mol   ΔE -5.9 ± 0.7 kcal/mol  ([1,3] hydrogen shift)


Start: FC1C2=C1NCC2
1. C=[NH+][C-]1C(=C)C1F; Ea = 36.1 ± 0.5 kcal/mol   ΔE +16.5 ± 0.5 kcal/mol  (ring opening)
2. FC12C=C1CCN2; Ea = 42.0 ± 0.7 kcal/mol   ΔE -5.5 ± 0.5 kcal/mol  ([1,3] shift of a group)


Start: CC(C)/C(CBr)=C(\N)CO
1. CC(C)C(CBr)C(=[NH2+])C[O-]; Ea = 49.3 ± 0.7 kcal/mol   ΔE +44.5 ± 0.7 kcal/mol  ([1,4] hydrogen shift)
2. CC(C)C(CBr)C(=N)CO; Ea = 70.0 ± 0.7 kcal/mol   ΔE -1.4 ± 0.7 kcal/mol  ([1,3] hydrogen shift)
3. C.C/C=C(/CBr)C(=N)CO; Ea = 70.6 ± 0.7 kcal/mol   ΔE +15.1 ± 0.7 kcal/mol  (loss of methane)
4. C=C(N)C(CBr)=C(C)C.O; Ea = 91.3 ± 0.7 kcal/mol   ΔE +7.6 ± 0.7 kcal/mol  (loss of water)
5. C=O.CC(C)/C(=C\N)CBr; Ea = 104.9 ± 0.7 kcal/mol   ΔE +20.4 ± 0.7 kcal/mol  (loss of formaldehyde)


Start: CC(N)/C=[S+]/[BH-]1CC=C(F)C1
1. CC1(N)C[S+]1[BH-]1CC=C(F)C1; Ea = 31.1 ± 0.8 kcal/mol   ΔE -8.4 ± 0.8 kcal/mol
2. CC(N)C[S+]1[BH-]2CC=C(F)C21; Ea = 34.8 ± 0.8 kcal/mol   ΔE -12.7 ± 0.8 kcal/mol
3. CC([NH3+])[C]S[BH-]1CC=C(F)C1; Ea = 57.4 ± 0.8 kcal/mol   ΔE +52.2 ± 0.8 kcal/mol  ([1,3] hydrogen shift)